Computed reactions, easiest found (gas phase, electronic energies; ±9 kJ/mol)

reaction, barrier, reaction energy (kJ/mol)
CCC1=C=C(N=O)O1 >> CCC(=O)C#CN=O  53  -253
CCC1=C=C(N=O)O1 >> CCC#CC(=O)N=O  55  -286